[4+2] cycloaddition: 10 computed examples (electronic energies, gas phase; relative to separate molecules)

(barrier, reaction energy; kcal/mol)
- Nc1occc1F.SC1=C(Cl)C1 → N[C@@]12O[C@@H](C=C1F)[C@@]1(Cl)C[C@@]21S: 7.2 ± 0.8, -36.9 ± 0.8
- N#CSC1=CC1.S=C/C=C/Cl → ClC1C=CSN=C1SC1=CC1: 24.1 ± 0.8, -25.9 ± 0.8
- ClC1=CCOC1.S=C/C(Br)=C/Cl → Cl[C@@H]1C(Br)=CS[C@@H]2COC[C@]12Cl: 10.4 ± 0.8, -41.4 ± 0.9
- C=CC(=C)S.COCN1C=CS1 → COCN1S[C@@H]2CC(S)=CC[C@@H]21: 21.1 ± 0.8, -43.6 ± 0.8
- C=C(C)C(O)=S.C=C1CC1CN → CC1=C(O)S[C@@]2(CC1)C[C@@H]2CN: 18.7 ± 0.9, -38.0 ± 0.8
- C=C=C1CC1=N.C=CC1(C)NO1 → C=C1C2=C(C2)NC[C@@H]1[C@]1(C)NO1: 30.5 ± 0.8, -34.0 ± 0.8
- BrC1CC=CC1.CC#CC(=O)Br → CC1=C=C(Br)O[C@@H]2C[C@@H](Br)C[C@H]12: 33.6 ± 0.8, +3.1 ± 0.9
- C=C(Br)N=C=N.OC1NC=C1Cl → N=C1N=C(Br)C[C@@]2(Cl)[C@@H]1N[C@@H]2O: 38.3 ± 0.8, -55.3 ± 0.8
- N#CSC1=CC1.S=C/C=C/Cl → N#CS[C@@]12C[C@@H]1[C@H](Cl)C=CS2: 3.9 ± 0.8, -67.1 ± 0.8
- N=CC#CN=S.O=c1ccn(O)o1 → N=CC1=C=NSOC12C=CN(O)O2: 24.2 ± 2.2, -6.0 ± 2.2